Computed reactions and barriers (electronic energies, gas phase; products apart; closed-shell steps only)

C=C[PH:1]C(ONS)=[C:2]=S>>C=C/[P:1]=C(\ONS)[CH:2]=S
broken P1–H3; formed C2–H3
ΔE -50 ± 3 kJ/mol, activation energy 140 ± 3 kJ/mol

C=CPC(=C=S)[O:1][NH:2][SH:3]>>C=CPC(=C=S)[OH:1].[NH:2]=[S:3]
broken O1–N2, S3–H4; formed O1–H4
ΔE -15 ± 9 kJ/mol, activation energy 170 ± 3 kJ/mol


C[C@@H]1CC[C@@:1]([NH2:2])([Cl:3])O[C@H]1Br>>C[C@@H]1CC[C:1](=[NH:2])O[C@H]1Br.[ClH:3]
broken C1–Cl3, N2–H4; formed Cl3–H4
ΔE 41 ± 3 kJ/mol, activation energy 80 ± 3 kJ/mol

C[C@@H]1CC[C@:1](Cl)([NH2:2])[O:3][C@H]1Br>>C[C@H](CC[C:1](Cl)=[NH:2])[C@H](Br)[OH:3]
broken C1–O3, N2–H4; formed O3–H4
ΔE 22 ± 3 kJ/mol, activation energy 199 ± 3 kJ/mol

C[C@@H:1]1CC[C@@](N)(Cl)[O:2][C@H:3]1Br>>C/[C:1](CCC(N)(Cl)[OH:2])=[CH:3]\Br
broken C1–H4, O2–C3; formed O2–H4
ΔE 43 ± 3 kJ/mol, activation energy 320 ± 3 kJ/mol


B[NH:1]C(C)=[C:2]=NC>>B[N:1]=C(C)/[CH:2]=N/C
broken N1–H3; formed C2–H3
ΔE -41 ± 2 kJ/mol, activation energy 264 ± 2 kJ/mol

C[C:3](=C=[N:4]C)[NH:2][BH2:1]>>C[C:3]#C[NH:4]C.[BH:1]=[NH:2]
broken B1–H5, N2–C3; formed N4–H5
ΔE 126 ± 2 kJ/mol, activation energy 288 ± 2 kJ/mol